Computed reactant, transition state and product (gas phase, no zero-point energy; ±0.6 kcal/mol)

N[C@@H]1C[C@@H]([C@H](O)F)[C@H]1O → F.N[C@@H]1C[C@@H](C=O)[C@H]1O (loss of hydrogen fluoride)

Start (Å)
N 1.714 -1.897 -0.195
C 0.726 -0.896 0.137
C -0.773 -1.014 -0.255
C -0.755 0.492 -0.618
C -1.273 1.408 0.461
O -0.919 0.952 1.713
F -2.663 1.432 0.372
C 0.779 0.393 -0.691
O 1.491 1.510 -0.221
H 1.541 -2.280 -1.116
H 1.693 -2.668 0.457
H 0.809 -0.644 1.191
H -1.471 -1.324 0.515
H -0.904 -1.629 -1.145
H -1.250 0.779 -1.542
H -0.946 2.436 0.302
H -1.086 1.650 2.350
H 1.075 0.145 -1.718
H 2.420 1.269 -0.187

Saddle point (Å), 43.5 kcal/mol above the start
N 1.741 -1.913 -0.211
C 0.797 -0.874 0.121
C -0.723 -0.960 -0.186
C -0.690 0.532 -0.572
C -0.963 1.459 0.554
O -0.856 1.093 1.786
F -2.793 1.403 0.825
C 0.844 0.378 -0.758
O 1.607 1.491 -0.369
H 1.509 -2.346 -1.095
H 1.752 -2.641 0.488
H 0.935 -0.579 1.159
H -1.385 -1.235 0.629
H -0.923 -1.579 -1.060
H -1.243 0.863 -1.446
H -0.952 2.523 0.320
H -2.025 1.183 1.761
H 1.049 0.095 -1.796
H 2.529 1.223 -0.337

Product (Å), 1.1 kcal/mol from the start
N 1.837 -1.948 -0.216
C 0.788 -0.984 -0.004
C -0.643 -1.120 -0.591
C -0.631 0.401 -0.843
C -1.167 1.216 0.290
O -1.585 0.738 1.326
F -2.469 2.634 2.902
C 0.916 0.337 -0.768
O 1.523 1.444 -0.157
H 1.807 -2.319 -1.156
H 1.759 -2.729 0.420
H 0.717 -0.761 1.061
H -1.420 -1.498 0.066
H -0.639 -1.671 -1.531
H -1.038 0.785 -1.777
H -1.159 2.306 0.152
H -2.161 1.898 2.412
H 1.325 0.154 -1.768
H 2.449 1.235 -0.008

Changing bonds at start, saddle and product (Å; atoms numbered as listed): C5–F7 1.39, 1.85, 3.24; O6–H17 0.96, 1.17, 1.69; F7–H17 2.54, 1.23, 0.94